Computed reactions, easiest found (electronic energies, gas phase; relative to separate molecules; products apart, ions in contact; closed-shell steps only; machine-learned potential)

# C=NSC.CC(=O)OP
1. CSN(C)POC(C)=O; reaction energy -33.0 ± 0.6 kcal/mol, barrier 33.6 ± 2.1 kcal/mol
2. C=C(OP)OCNSC; reaction energy +12.5 ± 0.6 kcal/mol, barrier 40.1 ± 0.6 kcal/mol

# N=C1C(Cl)=NCC1N
1. NC1=C(Cl)N=CC1N; reaction energy +4.3 ± 0.6 kcal/mol, barrier 60.9 ± 0.6 kcal/mol
2. N=C1[C@@H](Cl)N2C[C@]12N; reaction energy +35.8 ± 0.6 kcal/mol, barrier 73.8 ± 0.6 kcal/mol
3. NC1=C(N)C(Cl)=NC1; reaction energy -6.7 ± 0.6 kcal/mol, barrier 81.4 ± 0.6 kcal/mol
4. N#CC(N)C/N=C/Cl; reaction energy +5.1 ± 0.6 kcal/mol, barrier 95.6 ± 0.6 kcal/mol
5. C/N=C(/Cl)C(=N)C=N; reaction energy +19.4 ± 0.6 kcal/mol, barrier 106.0 ± 0.6 kcal/mol

# CC(=O)NC[S-]
1. C/C([O-])=N/CS; reaction energy +10.4 ± 0.4 kcal/mol, barrier 28.0 ± 0.4 kcal/mol
2. C=N.CC([O-])=S; reaction energy +11.3 ± 0.4 kcal/mol, barrier 53.6 ± 0.5 kcal/mol
3. C=C(O)NC[S-]; reaction energy +21.6 ± 0.4 kcal/mol, barrier 60.9 ± 0.4 kcal/mol

# S=C1S[C@@H]2CO[C@H]1N2
1. S[C@]12S[C@@H]3CO[C@H]1N32; reaction energy +34.6 ± 0.6 kcal/mol, barrier 75.4 ± 0.6 kcal/mol
2. S[C@@]12[C]N[C@@H](CO1)S2; reaction energy +45.1 ± 0.6 kcal/mol, barrier 75.7 ± 0.6 kcal/mol

# [SiH3]/C(CP)=C(\S)Cl
1. Cl.[SiH3]C(=C=S)CP; reaction energy +12.9 ± 0.5 kcal/mol, barrier 46.3 ± 0.5 kcal/mol
2. [SiH3]C(CP)C(=S)Cl; reaction energy -2.8 ± 0.5 kcal/mol, barrier 51.4 ± 0.5 kcal/mol

# CC(=O)C[S-]
1. C=C([O-])CS; reaction energy +16.3 ± 0.4 kcal/mol, barrier 28.8 ± 0.3 kcal/mol
2. C[C@@H]1O[C@@H]1[S-]; reaction energy +25.1 ± 0.3 kcal/mol, barrier 40.4 ± 0.4 kcal/mol
3. C/C([O-])=C/S; reaction energy +14.0 ± 0.4 kcal/mol, barrier 44.2 ± 0.4 kcal/mol
4. C/C(O)=C\[S-]; reaction energy +11.1 ± 0.4 kcal/mol, barrier 67.1 ± 0.4 kcal/mol
5. CC1([S-])CO1; reaction energy +26.1 ± 0.3 kcal/mol, barrier 72.5 ± 2.0 kcal/mol

# O/N=C1\C2CN12
1. C=CN=C=NO; reaction energy -29.2 ± 0.4 kcal/mol, barrier 28.7 ± 0.4 kcal/mol
2. O=NC1=NCC1; reaction energy -17.6 ± 2.0 kcal/mol, barrier 52.5 ± 0.5 kcal/mol
3. [O-]N=C=[N+]1CC1; reaction energy -4.2 ± 0.4 kcal/mol, barrier 53.0 ± 0.8 kcal/mol

# CC(=O)CC[S-]
1. C=C([O-])CCS; reaction energy +15.5 ± 0.4 kcal/mol, barrier 18.5 ± 0.4 kcal/mol
2. C/C([O-])=C/CS; reaction energy +11.9 ± 0.4 kcal/mol, barrier 32.5 ± 0.4 kcal/mol
3. C/C([O-])=C\CS; reaction energy +16.3 ± 0.4 kcal/mol, barrier 33.5 ± 0.4 kcal/mol